Retro-[4+2] cycloaddition, calculated barrier and reaction energy (electronic energies, gas phase; products apart; closed-shell steps only; ±0.03 eV)

barrier, reaction energy in eV
- CCOC1=NC(F)(Cl)OCS1 → C=O.CCOC(=S)/N=C(/F)Cl: 1.76, +1.36
- CN1CCCN=C1S → C=C.C=N/C(S)=N/C: 2.51, +1.84
- CC1=C(C=O)NOCO1 → C=O.CC(=O)C(=N)C=O: 0.85, -0.59
- COC1(O)C=CNCO1 → C=O.CO/C(O)=C\C=N: 1.79, +1.40
- CC1=CSCCC1 → C=C.C=C(C)C=S: 2.43, +1.83
- CC1=C(Cl)N(C)CC(F)S1 → C/N=C(\Cl)C(C)=S.C=CF: 2.11, +1.21
- C=C=C1N=CN(C)CS1 → C=C=C=N/C=N/C.C=S: 2.52, +2.26
- O=C1CCC=C(F)O1 → C=C=O.C=CC(=O)F: 2.32, +1.17
- CON1CC=COC1=S → C=CC=O.CON=C=S: 2.44, +1.09
- CC1N=C([SiH3])CON1 → C=C([SiH3])/N=C/C.N=O: 1.95, +1.67
- CCC1=NCNCC1=N → C=N.C=NC(=C=N)CC: 2.92, +2.33
- NC1C=C(O)OCN1 → C=N.N/C=C/C(=O)O: 0.98, +0.11